Computed reactions and their energies (electronic energies, gas phase; machine-learned potential, ±3 kJ/mol)

reactant: C=[N:1]P(=[OH+])=C([S-])C=[C:2](C)C
product: C=[N+:1]1P(O)C([S-])=C[C:2]1(C)C
bonds: formed N1–C2
reaction energy: 46 kJ/mol

reactant: C=NP(=[OH+])=C(C=C(C)[CH3:2])[S-:1]
product: C=NP(O)/C(=C/C(C)=[CH2:2])[SH:1]
bonds: broken C2–H3; formed S1–H3
reaction energy: 26 kJ/mol

reactant: C=NP(=[OH+])=C([S-:1])[CH:2]=C(C)C
product: C=NP(O)C([SH:1])=[C:2]=C(C)C
bonds: broken C2–H3; formed S1–H3
reaction energy: 75 kJ/mol